Calculated reaction energies (gas phase, electronic energies; from a machine-learned potential, ±0.7 kcal/mol)

Reactant: C#C/C(C#CC)=C(/Cl)N=C
Product: CC#CC1=C=CCN=C1Cl
Reaction energy: 1.6 kcal/mol

Reactant: C#C/C(C#CC)=C(/Cl)N=C
Product: C#CC(=C=C=C)C(Cl)N=C
Reaction energy: 11.4 kcal/mol